Retro-[2+2] cycloaddition, calculated reaction energy (gas phase, no zero-point energy; products apart; closed-shell steps only; machine-learned potential)

(reaction energy; kcal/mol)
C[C@H]1N[C@@H](Cl)[C@]1(C)Br → C/C=C(\C)Br.N=CCl: 14.7 ± 0.6
C#C[C@]1(C=C)C[C@H](O)O1 → C#CC(=C)C=C.O=CO: -13.3 ± 0.4
CC[Si@](C)(O)N1SS[C@H]1N → CC[Si](C)(O)N=S.NC=S: 23.6 ± 2.1
C#C[C@]1(O)N=C[C@@H]1SN=C → C#C/C(O)=C\SN=C.C#N: -2.5 ± 0.7
C#C[C@]1(C=C)C[C@H](O)O1 → C#CC(=O)C=C.C=CO: 7.4 ± 0.4
C=C(Br)[C@H]1OC[C@@H]1F → C=C(Br)C=O.C=CF: 6.4 ± 0.6